Computed reactions and their energies (electronic energies, gas phase; reactants and products apart; closed-shell steps only; machine-learned potential, ±0.6 kcal/mol)

reactant: CCC(CC)(CN)NS
product: CCC(=CN)CC.NS
reaction energy: 15.7 kcal/mol

reactant: CCC(CC)(CN)NS
product: CC.CC/C(CN)=N\S
reaction energy: 12.0 kcal/mol

reactant: CCC(CC)(CN)NS
product: CCC(C=N)(CC)NS.[H][H]
reaction energy: 29.5 kcal/mol

reactant: CCC(CC)(CN)NS
product: C=N.CCC(CC)NS
reaction energy: 23.5 kcal/mol


reactant: C[C@@H]1C=CN[C@H]1C
product: C=CC(C)CC=N
reaction energy: 12.6 kcal/mol

reactant: C[C@@H]1C=CN[C@H]1C
product: C[C@@H]1[C@H](C)[C@H]1C=N
reaction energy: 14.7 kcal/mol

reactant: C[C@@H]1C=CN[C@H]1C
product: C=CC(C)/C=C\N
reaction energy: 14.1 kcal/mol

reactant: C[C@@H]1C=CN[C@H]1C
product: C.CC1C=CC=N1
reaction energy: 10.7 kcal/mol


reactant: C#CNC=O.FC1(F)C2=CC21
product: O=CN=C=C[C@@H]1[C@@H]2[C@H]1C2(F)F
reaction energy: -63.8 kcal/mol


reactant: CC(=C=O)N1N=C(Br)CC1C
product: C=CC/C(Br)=N\N=C(\C)C=O
reaction energy: 5.2 kcal/mol

reactant: CC(=C=O)N1N=C(Br)CC1C
product: C[C@@H]1C=C(Br)N2N1[C@]2(C)C=O
reaction energy: 15.3 kcal/mol

reactant: CC(=C=O)N1N=C(Br)CC1C
product: C/C=C/C(Br)=N\N=C(\C)C=O
reaction energy: 0.4 kcal/mol